Isomers by computed energy, kcal/mol (gas phase, no zero-point energy; best shapes found; machine-learned potential)

isomer,energy
C[SiH](F)/N=C\C(N)=S,0.0
C[Si@H]1N=C[C@@](N)(F)S1,28.4 ± 0.6
C[SiH](S)/N=C\C(=N)F,37.6 ± 0.6
C[Si@H]1N[C@@H]2N[C@]2(F)S1,47.0 ± 0.6
C[Si@H]1N=C[C@@](F)([S-])[NH2+]1,51.2 ± 0.6

---

isomer,energy
C=C1C(C)C(=N)CN1N,0.0
C=C(N)C(C)C(=C)N=N,12.4 ± 0.6
C[C@H]1[C@@]2(N)CC[C@@]12N=N,25.8 ± 0.6
C[C@H]1[C@]2(N)CC[C@]12N=N,25.9 ± 0.7
C=C([NH-])C(C)C(C)=[N+]=N,53.1 ± 2.1